Calculated reaction energies (gas phase, electronic energies; relative to separate molecules; machine-learned potential, ±3 kJ/mol)

C[C@H]1P[C@@]1(O)P.O=NC1BO1
- CC1PC1(O)P[NH+]([O-])C1BO1: ΔE -55 kJ/mol